Calculated barriers (gas phase, no zero-point energy; closed-shell steps only)

C[O:1][C:2](C)(C#N)[CH:3]1[SiH2][SiH2:4]1>>C[O:1][SiH2:4][SiH2]/[CH:3]=[C:2](/C)C#N
broken O1–C2, C3–Si4; formed O1–Si4
Ea = 21 ± 1 kcal/mol

C[C:3](C#[N:4])(C1[SiH2][SiH2]1)[O:2][CH3:1]>>C[C:3](=C=[NH:4])C1[SiH2][SiH2]1.[CH2:1]=[O:2]
broken C1–H5, O2–C3; formed N4–H5
Ea = 59 ± 1 kcal/mol

C[O:1][C:2](C#N)(C1[SiH2][SiH2]1)[CH3:3]>>C[OH:1].N#C[C:2](C1[SiH2][SiH2]1)=[CH2:3]
broken O1–C2, C3–H4; formed O1–H4
Ea = 67 ± 1 kcal/mol

C/N=C(/NC)C(C(=[CH2:1])[SH:2])=[CH2:3]>>C/N=C(NC)\C(=C1/[CH2:1][S:2]1)[CH3:3]
broken S2–H4; formed C1–S2, C3–H4
Ea = 46 ± 1 kcal/mol

C=C(C(S)=[CH2:1])/C(=N\C)[NH:2]C>>C=C(C(=[SH+])[CH3:1])/C(=N\C)[N-:2]C
broken N2–H3; formed C1–H3
Ea = 59 ± 2 kcal/mol

CC#C[SiH2:1][CH2:2]S(C)(=O)=[O:3]>>CC#C[SiH2:1][O:3]S(C)(=O)=[CH2:2]
broken Si1–C2; formed Si1–O3
Ea = 31 ± 1 kcal/mol

CC#C[SiH2][CH2:1]S(C)(=O)=[O:2]>>CC#C[SiH2][CH:1]=S(C)(=O)[OH:2]
broken C1–H3; formed O2–H3
Ea = 59 ± 1 kcal/mol

CC#C[SiH2]CS(=O)([CH3:1])=[O:2]>>CC#C[SiH2]CS(=O)(=[CH2:1])[OH:2]
broken C1–H3; formed O2–H3
Ea = 63 ± 1 kcal/mol

C[C:2]#[C:1][SiH2]CS(=O)([CH3:3])=[O:4]>>C/[CH:2]=[C:1]1\[SiH2]CS(=O)(=[CH2:3])[O:4]1
broken C3–H5; formed C1–O4, C2–H5
Ea = 85 ± 1 kcal/mol

CN[N:2](/C=[CH:1]\C)[S:3][CH3:4]>>CN/[N:2]=C/[CH2:1]C.[S:3]=[CH2:4]
broken N2–S3, C4–H5; formed C1–H5
Ea = 30 ± 1 kcal/mol

CN[N:2](/C=[CH:1]\C)[S:3]C>>CN/[N:2]=C/[CH:1](C)[S:3]C
broken N2–S3; formed C1–S3
Ea = 37 ± 2 kcal/mol

CN[N:2](/C=[CH:1]\C)[S:3][CH3:4]>>CN/[N:2]=C\[CH2:1]C.[S:3]=[CH2:4]
broken N2–S3, C4–H5; formed C1–H5
Ea = 38 ± 1 kcal/mol

CS[N:2](/C=[CH:1]\C)[NH:3][CH3:4]>>CS/[N:2]=C\[CH2:1]C.[NH:3]=[CH2:4]
broken N2–N3, C4–H5; formed C1–H5
Ea = 43 ± 1 kcal/mol

CC/C(=C/[CH2:2][CH3:1])C(N=S)=[C:3]=O>>CC/C(C=[CH2:2])=C(\N=S)[C:3](=O)[CH3:1]
broken C1–C2; formed C1–C3
Ea = 59 ± 2 kcal/mol

CC/C(C(N=S)=[C:3]=O)=[CH:2]/[CH2:1]C>>CCC1=C(N=S)[C:3](=O)[CH:1](C)[CH2:2]1
broken C1–H4; formed C1–C3, C2–H4
Ea = 65 ± 2 kcal/mol

C[C:2]([SiH2:1]Cc1cccs1)=[O:3]>>C[C@@H:2]1[Si@H:1](Cc2cccs2)[O:3]1
broken Si1–H4; formed Si1–O3, C2–H4
Ea = 56 ± 1 kcal/mol

CC(=O)[SiH2:1]C[c:2]1cc[cH:3]s1>>CC(=O)[Si@@H:1]1C[C@:2]12C=C[CH2:3]S2
broken Si1–H4; formed Si1–C2, C3–H4
Ea = 62 ± 1 kcal/mol

c1c[cH:4][c:3](C[SiH2]C([CH3:1])=[O:2])s1>>C1=C[C@H:4]2[O:2]C(=[CH2:1])[SiH2]C[C@@H:3]2S1
broken C1–H5; formed O2–C4, C3–H5
Ea = 65 ± 1 kcal/mol

CC(=O)[SiH2:1]C[c:2]1cccs1>>C/C([O-])=[SiH:1]/C[CH:2]1C=CC=[S+]1
broken Si1–H3; formed C2–H3
Ea = 67 ± 2 kcal/mol

O=C([SiH2]C[c:2]1cc[cH:3]s1)[CH3:1]>>O=C1[SiH2]C[C@H:2]2C=C[C@@H:3](S2)[CH2:1]1
broken C1–H4; formed C1–C3, C2–H4
Ea = 87 ± 1 kcal/mol